Loss of methanol, calculated (gas phase, no zero-point energy; reactants and products apart; closed-shell steps only; from a machine-learned potential, ±0.6 kcal/mol)

barrier, reaction energy in kcal/mol
CN(C)C.COS(=O)(=O)OCC(=O)O>>CN(C)C.CO.O=C1COS(=O)(=O)O1  29.4  21.0
CCC(OC)/C(F)=N\O>>CC/C=C(/F)N=O.CO  54.0  32.0
CCC(C)(CSCO)OC>>C/C=C(/C)CSCO.CO  67.2  15.4
C=C=C(COC)OC#N>>C#CC(=C)OC#N.CO  67.8  13.9
C/N=C1\CCC1OC>>C/N=C1/C=CC1.CO  73.6  21.0
NC(C#CO)CO>>CO.N=CC#CO  109.3  22.9